[1,5] shift of a group: 10 computed examples (electronic energies, gas phase; closed-shell steps only)

(barrier; kJ/mol)
COC1(C)C=CC=C1C → COC1=CC=CC1(C)C: 178 ± 2
C=N/C(F)=C(/CS)N(C)N → CC/N=C(F)\C(CS)=N\N: 219 ± 3
C/C(=C/C=S)N(O)CC=S → CC(/C=C\SO)=N\CC=S: 181 ± 3
COC1(C)C=CC=C1C → COC1=C(C)C=CC1C: 194 ± 2
CC/C=C1/CC1=O → C=CC1=C(OC)C1: 330 ± 9
Nc1cc(=O)sn1O → NC(/C=C1/OS1)=N\O: 195 ± 2
N#CC[C@H]1N[C@H]1c1cccs1 → N#CC[C@@H]1C=C2C=C[C@H](N1)S2: 416 ± 4
C#C/C(C)=C(/[SiH3])CO → C=C([SiH3])C(C)=C=CO: 265 ± 2
C=N/C(F)=C(/CS)N(C)N → C=C(/C(F)=N/CS)N(C)N: 253 ± 9
CO[C@H]1N[C@H]1c1ccc(Cl)cc1 → COC1C=C2C=CC(Cl)(C=C2)N1: 383 ± 4